Easiest computed reactions found for N=C=NCCF, by partner (gas phase, electronic energies; reactants and products apart; closed-shell steps only; ±3 kJ/mol)

| partner | products | barrier (kJ/mol) | reaction energy (kJ/mol) |
|---|---|---|---|
| phosphaethene | CPN(C#N)CCF | 63 | -152 |
| nitrone | CN1CN/C(=N/CCF)O1 | 75 | -132 |
| hydrazoic acid | [N-]=[N+]=NC(=N)NCCF | 97 | -92 |
| 1-methoxybutadiene | COC1C=CCC(=N)N1CCF | 123 | -154 |
| hydrogen cyanide | N#CN(C=N)CCF | 127 | -66 |
| ethanol | CCOC(=N)NCCF | 130 | -111 |
| methanol | CO/C(N)=N\CCF | 139 | -90 |
| hydroxyborane | N=C=NC(BO)CF.[H][H] | 202 | 11 |
| trimethylphosphine | CP(C)C/C(N)=N\CCF | 307 | -91 |